Loss of ammonia, calculated barrier (electronic energies, gas phase; closed-shell steps only; from a machine-learned potential, ±0.6 kcal/mol)

(barrier; kcal/mol)
NCCCC(=O)CN → C=CCC(=O)CN.N: 75
NC(N)(O)C1CP1 → N.N=C(O)C1CP1: 60
CC=C=C1COCC1N → CC=C=C1C=COC1.N: 73
CC=C=CN(N)CC → CC=C=C/N=C\C.N: 76
C=CC(C#N)N(C)N → C=CC(C#N)N=C.N: 76
CN/C(=C(/C)N)N(C)N → C=N/C(NC)=C(\C)N.N: 69